Loss of acetylene, calculated reaction energy and barrier (electronic energies, gas phase; products apart; closed-shell steps only)

reaction energy, barrier in kcal/mol
C=COC(=O)C=C1CCC1 | C#C.O=C(O)C=C1CCC1 | +30 ± 1 | 61 ± 1
C#CC(C)(C)NCF | C#C.CC(C)=NCF | +22 ± 1 | 70 ± 1
C=CC(C)(C=O)CCN=S | C#C.C/C(=C\O)CCN=S | +45 ± 2 | 74 ± 2
C=CC(O)(F)C(=C)Cl | C#C.C/C(Cl)=C(\O)F | +42 ± 1 | 74 ± 1
C#CC(C)(C)NCF | C#C.C=C(C)NCF | +22 ± 1 | 79 ± 1
C#CC1(CC)CN1 | C#C.CCC1=NC1 | +31 ± 1 | 92 ± 1